Calculated reaction energies (electronic energies, gas phase; relative to separate molecules; products apart, ions in contact; closed-shell steps only)

reaction, reaction energy (kJ/mol)
CC(C)(N)[Si](C)(C)/C(O)=C/F >> CC(C)(N)[Si](C)(C)C=C=O.F  -32 ± 3
CC(C)(N)[Si](C)(C)/C(O)=C/F >> C.CC(=N)[Si](C)(C)/C(O)=C/F  55 ± 3
CC(C)(N)[Si](C)(C)/C(O)=C/F >> CC1(C)N[C@@H](F)[C@H](O)[Si]1(C)C  -47 ± 3
CBC1=C(O)S1.C[Si@@H]1O[C@H]1F >> CB/C(=C(\O)[S-])[SiH](C)/[O+]=C\F  -109 ± 9
CSC(=S)C(=O)C(C)O >> CS[C@@]1(S)O[C@@H](C)C1=O  66 ± 3
CSC(=S)C(=O)C(C)O >> CC=O.CSC(S)=C=O  110 ± 3
CSC(=S)C(=O)C(C)O >> CSC(=S)[C@@]1(O)O[C@@H]1C  69 ± 3
CSC(=S)C(=O)C(C)O >> C=S.CC(O)C(O)=C=S  222 ± 3
CSC(=S)C(=O)C(C)O >> CS[C@@H]1SO[C@@H](C)C1=O  42 ± 3
CCC#CN(N)C=O >> CC=C=[C-]N([NH3+])C=O  220 ± 2
CCC#CN(N)C=O >> CC=C=C=NC=O.N  13 ± 2
CCC#CN(N)C=O >> C=O.CC=C=C=NN  159 ± 2
CC1(C)CC1C(=N)S >> CC1(C)CC1C(N)=S  -45 ± 2
CC1(C)CC1C(=N)S >> CC1(C)C=C(S)NC1  -39 ± 2
CC1(C)CC1C(=N)S >> C=C(C)C/C=C(/N)S  7 ± 2
CC1(C)CC1C(=N)S >> CC(C)(S)CC=C=N  28 ± 2
C=CCC#CF.CC(CF)C1=COO1 >> C=CC=C=C(F)[C@@]1([C@@H](C)CF)COO1  -181 ± 4
CN1S[C@@H]2C[C@@]1(Br)N2 >> C/N=[S+]/[CH-]CC(=N)Br  25 ± 2
CN1S[C@@H]2C[C@@]1(Br)N2 >> C=C/[NH+]=C(/Br)N(C)[S-]  6 ± 2
CN1S[C@@H]2C[C@@]1(Br)N2 >> C[NH+]([S-])C1(Br)CC=N1  71 ± 2
CN1S[C@@H]2C[C@@]1(Br)N2 >> CNSC1C=C(Br)N1  42 ± 2
C=C(C)C([SiH3])CCO >> CC1(C)OCCC1[SiH3]  -53 ± 2
C=C(C)C([SiH3])CCO >> C=C(C)CCCO[SiH3]  -95 ± 2
C=C(C)C([SiH3])CCO >> C=CC([SiH3])C(=C)C.O  50 ± 2
C=C(C)C([SiH3])CCO >> C=C(C)C(CC)[SiH2]O  -178 ± 2
C=C(C)C([SiH3])CCO >> C[C@@H]1COCC[C@@H]1[SiH3]  -39 ± 2
C=C(C)C([SiH3])CCO >> C=C(C)C(=C)[SiH3].CO  103 ± 2
O=C=C(C#CF)C1(S)CC1 >> [O+]#CC(=C=CF)C1([S-])CC1  108 ± 9
O=C=C(C#CF)C1(S)CC1 >> O=C1CCC(S)=C1C#CF  -176 ± 3
O=C=C(C#CF)C1(S)CC1 >> CCC(=S)C(=C=O)C#CF  -76 ± 3
O=C=C(C#CF)C1(S)CC1 >> O=CC1=C=C(F)SC12CC2  -31 ± 3
COC(N)(N)N(C)C(N)=S >> C/N=C(\N)[S-].COC(N)=[NH2+]  67 ± 3
COC(N)(N)N(C)C(N)=S >> COC(N)(N)N(C)C(=N)S  63 ± 3
COC(N)(N)N(C)C(N)=S >> COC(=N)N(C)C(N)=S.N  29 ± 3
C/C(=C\O)[SiH](C)C >> C=C(C=O)[SiH](C)C.[H][H]  113 ± 2
C/C(=C\O)[SiH](C)C >> CC([C]O)[SiH](C)C  178 ± 2
C/C(=C\O)[SiH](C)C >> C.C/[SiH]=C(/C)C=O  154 ± 2
C/C(=C\O)[SiH](C)C >> C.CC1=C(O)[SiH]1C  176 ± 2
C[C@@H](N)[C@@H]1PC=CC1=N >> CC=N.Nc1cc[pH]c1  76 ± 3
C[C@@H](N)[C@@H]1PC=CC1=N >> C[C@@H](N)[C@@H]1P=CC=C1N  -27 ± 3
C[C@@H](N)[C@@H]1PC=CC1=N >> C[C@]1(N)[C@@H]2CC(=N)[C@H]1P2  42 ± 3
C[C@@H](N)[C@@H]1PC=CC1=N >> C=CP[C@H](C#N)[C@@H](C)N  35 ± 3